Loss of hydrogen fluoride: 7 computed examples (electronic energies, gas phase; products apart; closed-shell steps only; machine-learned potential, ±0.03 eV)

reaction energy, barrier in eV
C=C(F)C(=O)CCC | C#CC(=O)CCC.F | 1.26 | 3.53
C[C@@H](Cl)[C@@](C)(F)[C@H](F)CN | C=C([C@H](F)CN)[C@@H](C)Cl.F | 0.77 | 2.61
C[C@@H](Cl)[C@@](C)(F)[C@H](F)CN | C/C(Cl)=C(\C)C(F)CN.F | 0.63 | 3.04
CC(=O)CC(C)(C)F | C=C(C)CC(C)=O.F | 0.77 | 2.46
CCC(O)(F)C#N | CCC(=O)C#N.F | 0.38 | 2.01
NOC[C@@](N)(O)[C@@H](F)S | F.NOCC(N)(O)C=S | 0.57 | 2.08
CC(C)(F)C[C@@H]1O[C@H]1O | CC(C)=C[C@@H]1O[C@H]1O.F | 0.79 | 2.58